Lowest calculated barriers found (gas phase, no zero-point energy; relative to separate molecules; products apart, ions in contact; closed-shell steps only)

**C=C(CS)C(=S)C(C)=N**

| product | reaction energy (eV) | barrier (eV) | kind |
|---|---|---|---|
| C=C1CSS/C1=C(\C)N | -0.70 ± 0.03 | 1.29 ± 0.03 |  |
| C=C1CSS/C1=C(/C)N | -0.71 ± 0.03 | 1.39 ± 0.03 |  |

* * *

**CSC=C=O.NC(=O)N=S**

| product | reaction energy (eV) | barrier (eV) | kind |
|---|---|---|---|
| C[S+]=C=C=O.NC(=O)N[S-] | -0.23 ± 0.09 | 0.67 ± 0.09 | hydrogen transfer between molecules |

* * *

**CC/C(C)=C/F.N/C=C1/CC1Br**

| product | reaction energy (eV) | barrier (eV) | kind |
|---|---|---|---|
| C=C(CC)[C@@H](F)[C@H](N)[C@@H]1C[C@@H]1Br | -1.33 ± 0.04 | 1.50 ± 0.04 | addition |
| C/C=C(/C)[C@@H](F)[C@H](N)[C@@H]1C[C@@H]1Br | -1.36 ± 0.04 | 1.50 ± 0.04 | addition |
| CC[C@@](C)(CF)[C@]1(C=N)C[C@H]1Br | -1.30 ± 0.04 | 1.54 ± 0.04 | addition |
| CC[C@@]1(C)[C@H](F)C/C(=C/Br)[C@@H]1N | -2.44 ± 0.04 | 2.00 ± 0.09 |  |

* * *

**C[C@@H](O)[C@@](C)(O)NO**

| product | reaction energy (eV) | barrier (eV) | kind |
|---|---|---|---|
| CC(=O)C(C)O.NO | +0.60 ± 0.02 | 1.98 ± 0.02 |  |
| C/C(=N/O)C(C)O.O | +0.29 ± 0.02 | 2.48 ± 0.03 | loss of water |
| CNC(=O)C(C)O.O | -1.64 ± 0.02 | 3.04 ± 0.02 | loss of water |
| C=CC(C)(O)NO.O | +0.87 ± 0.02 | 3.36 ± 0.02 | loss of water |

* * *

**BN1SC1F.C=C(C)C(=C)F**

| product | reaction energy (eV) | barrier (eV) | kind |
|---|---|---|---|
| C=C(F)C(C)(C)[BH-]1N2C(F)[S+]12 | -0.96 ± 0.03 | 0.84 ± 0.03 |  |
| CC(C)=C(F)CBN1SC1F | -1.39 ± 0.03 | 1.94 ± 0.03 | addition |
| C/C(F)=C(\C)CBN1SC1F | -1.42 ± 0.03 | 2.03 ± 0.03 | addition |
| BN1SC1(F)C/C(C)=C(\C)F | -1.21 ± 0.03 | 2.28 ± 0.03 | addition |

* * *

**CC1(O)NN=CC1=C=O**

| product | reaction energy (eV) | barrier (eV) | kind |
|---|---|---|---|
| C/C(O)=[NH+]/N=C\C#C[O-] | +0.83 ± 0.03 | 1.53 ± 0.03 | ring opening |
| CC1=NN=CC1=C=O.O | +0.10 ± 0.03 | 2.03 ± 0.03 | loss of water |
| CC(=O)C(=C=O)/C=N\N | +0.12 ± 0.03 | 2.03 ± 0.03 |  |
| C.O=C=C1C=NN=C1O | +0.27 ± 0.03 | 4.18 ± 0.03 | loss of methane |

* * *

**C=NN(O)C(C)=N**

| product | reaction energy (eV) | barrier (eV) | kind |
|---|---|---|---|
| C#[N+][N-]C(C)=N.O | +0.37 ± 0.02 | 2.29 ± 0.02 | loss of water |

* * *

**CC1CCCCP1C**

| product | reaction energy (eV) | barrier (eV) | kind |
|---|---|---|---|
| C.CC1CCCC=P1 | +1.06 ± 0.02 | 3.61 ± 0.09 | loss of methane |
| CC(C)P1CCCC1 | +0.17 ± 0.02 | 5.30 ± 0.09 |  |